Calculated reaction energies (electronic energies, gas phase; products apart; closed-shell steps only; ±3 kJ/mol)

reactant: C/C=C(\O)CCCN
product: CC=C=CCCN.O
reaction energy: 120 kJ/mol

reactant: C/C=C(\O)CCCN
product: CC=C=O.CCCN
reaction energy: 77 kJ/mol

reactant: C/C=C(\O)CCCN
product: C/C=C(\O)CC.C=N
reaction energy: 88 kJ/mol

reactant: CC[C@@H](C(C)C)[Si@H](C)O
product: CCC=C(C)C.C[SiH2]O
reaction energy: 109 kJ/mol

reactant: CC[C@@H](C(C)C)[Si@H](C)O
product: CC/C(=[SiH]/C)C(C)C.O
reaction energy: 302 kJ/mol

reactant: CC[C@@H](C(C)C)[Si@H](C)O
product: C=CC.CCC[SiH](C)O
reaction energy: 87 kJ/mol

reactant: CC[C@@H](C(C)C)[Si@H](C)O
product: C=C.CC(C)C[SiH](C)O
reaction energy: 94 kJ/mol